Calculated barriers (electronic energies, gas phase; relative to separate molecules; closed-shell steps only)

**C[BH-](C)[NH+]1CC1OC(C)=O**

| product | barrier (kcal/mol) |
|---|---|
| C[BH-](C)/[NH+]=C(\C)OC(C)=O | 58.4 ± 2.1 |
| CC(=O)O.C[BH-](C)[NH+]1C=C1 | 68.5 ± 0.7 |

**C#CNC(=N)Cl.C=C(O)CP**

| product | barrier (kcal/mol) |
|---|---|
| N=C(Cl)N/C=C/CC(=O)CP | 22.9 ± 0.8 |
| CC(O)(C=C=NC(=N)Cl)CP | 29.6 ± 0.8 |
| C#CNC(N)(Cl)OC(=C)CP | 34.3 ± 0.8 |
| C#C/N=C(/Cl)NCC(O)CP | 52.4 ± 0.8 |

**C=CCCOC(=N)C[SiH3]**

| product | barrier (kcal/mol) |
|---|---|
| C=C=N.C=CCCO[SiH3] | 47.8 ± 0.6 |
| C=CCCO.N#CC[SiH3] | 66.1 ± 0.6 |
| C=CCCO.N=C=C[SiH3] | 74.6 ± 0.6 |
| [SiH3]CC1=NCCCCO1 | 91.6 ± 0.7 |
| C=CCCOC#N.C[SiH3] | 104.6 ± 0.6 |

**CC=C=C=C(N)F**

| product | barrier (kcal/mol) |
|---|---|
| CC=C=CC(=N)F | 48.5 ± 0.5 |
| CC=C=C=C=N.F | 52.8 ± 0.5 |
| C=CC#CC(N)F | 65.2 ± 0.5 |
| CC#CC#CN.F | 65.8 ± 0.6 |

**C=CCOC(=N)COc1ccccc1**

| product | barrier (kcal/mol) |
|---|---|
| C/C=C\OC(=N)COc1ccccc1 | 48.6 ± 1.0 |
| C=CCOC(=N)C=O.c1ccccc1 | 103.9 ± 1.0 |

**CBC=C=C(C)CC**

| product | barrier (kcal/mol) |
|---|---|
| C=C.CBCC#CC | 61.5 ± 0.6 |
| BC.C#CC(=C)CC | 71.3 ± 0.6 |
| CBCC1=C(C)C1C | 89.5 ± 0.6 |
| CBCC1=C(CC)C1 | 92.0 ± 0.6 |